Computed reactions, easiest found (electronic energies, gas phase; products in contact; from a machine-learned potential)

# CC#CC([O-])C(C)=O
→ C=C([O-])C(O)C#CC: Ea = 69 ± 1 kJ/mol   reaction energy -32 ± 2 kJ/mol  ([1,4] hydrogen shift)
→ [CH2-]C#CC(O)C(C)=O: Ea = 124 ± 1 kJ/mol   reaction energy 18 ± 1 kJ/mol  ([1,5] hydrogen shift)
→ CC#C/C(O)=C(/C)[O-]: Ea = 169 ± 2 kJ/mol   reaction energy -15 ± 1 kJ/mol  ([1,2] hydrogen shift)
→ CC(=O)C1[C-]=C(C)O1: Ea = 169 ± 1 kJ/mol   reaction energy 80 ± 1 kJ/mol  (ring closure (ring of 4))

# C#CCC(=O)C[O-]
→ C#C/C=C(\[O-])CO: Ea = 31 ± 1 kJ/mol   reaction energy -93 ± 1 kJ/mol  ([1,4] hydrogen shift)
→ C#CC/C([O-])=C\O: Ea = 181 ± 1 kJ/mol   reaction energy 6 ± 1 kJ/mol  ([1,2] hydrogen shift)
→ [CH-]=C=CC1(O)CO1: Ea = 200 ± 1 kJ/mol   reaction energy 92 ± 1 kJ/mol
→ O=C1COC1.[C-]#C: Ea = 239 ± 1 kJ/mol   reaction energy 175 ± 1 kJ/mol

# C=CCC([O-])C(=O)CCC#N
→ C=[C-]CC(O)C(=O)CCC#N: Ea = 113 ± 3 kJ/mol   reaction energy 108 ± 3 kJ/mol  ([1,4] hydrogen shift)
→ [CH2-]/C=C\C(O)C(=O)CCC#N: Ea = 159 ± 3 kJ/mol   reaction energy 40 ± 3 kJ/mol  ([1,3] hydrogen shift)
→ C=CC/C(O)=C(\[O-])CCC#N: Ea = 195 ± 3 kJ/mol   reaction energy 7 ± 3 kJ/mol  ([1,2] hydrogen shift)
→ C=CCC1OCC1=O.[CH2-]C#N: Ea = 241 ± 3 kJ/mol   reaction energy 191 ± 3 kJ/mol
→ C=CCC(OC#N)C1([O-])CC1: Ea = 249 ± 3 kJ/mol   reaction energy 165 ± 3 kJ/mol

# CS(=O)(=O)CC(=O)C[O-]
→ C=S(=O)([O-])CC(=O)CO: Ea = 12 ± 3 kJ/mol   reaction energy -5 ± 3 kJ/mol  ([1,6] hydrogen shift)
→ CS(=O)([O-])=CC(=O)CO: Ea = 35 ± 3 kJ/mol   reaction energy -90 ± 3 kJ/mol  ([1,4] hydrogen shift)
→ [CH2-]OC(=O)CS(C)(=O)=O: Ea = 142 ± 3 kJ/mol   reaction energy 107 ± 3 kJ/mol  ([1,2] shift of a group)
→ CS(=O)(=O)C/C([O-])=C\O: Ea = 178 ± 3 kJ/mol   reaction energy -14 ± 3 kJ/mol  ([1,2] hydrogen shift)
→ C=S(C)(=O)[O-].O=C1CO1: Ea = 178 ± 3 kJ/mol   reaction energy 152 ± 3 kJ/mol
→ COCC(=O)CS(=O)[O-]: Ea = 232 ± 3 kJ/mol   reaction energy -62 ± 3 kJ/mol  ([1,5] shift of a group)

# CCC(=O)C[O-]
→ C/C=C(\[O-])CO: Ea = 63 ± 1 kJ/mol   reaction energy -43 ± 1 kJ/mol  ([1,4] hydrogen shift)
→ [CH2-]OC(=O)CC: Ea = 121 ± 1 kJ/mol   reaction energy 93 ± 1 kJ/mol  ([1,2] shift of a group)
→ CC/C([O-])=C\O: Ea = 180 ± 1 kJ/mol   reaction energy 14 ± 1 kJ/mol  ([1,2] hydrogen shift)
→ C=C.O=[C-]CO: Ea = 229 ± 1 kJ/mol   reaction energy 181 ± 1 kJ/mol  (loss of ethylene)
→ CC/C(O)=C\[O-]: Ea = 236 ± 9 kJ/mol   reaction energy 13 ± 1 kJ/mol  ([1,3] hydrogen shift)
→ CCOC[C-]=O: Ea = 312 ± 2 kJ/mol   reaction energy 157 ± 1 kJ/mol  ([1,3] shift of a group)
→ C.[O-]C1=COC1: Ea = 331 ± 1 kJ/mol   reaction energy 131 ± 1 kJ/mol  (loss of methane)

# CC#C[C@@H]([O-])C(=O)C[C@H]1CO1
→ CC#C[C@H]1O[C@@H](C[O-])CC1=O: Ea = 49 ± 2 kJ/mol   reaction energy -39 ± 2 kJ/mol
→ CC#CC(O)C(=O)/C=C/C[O-]: Ea = 76 ± 2 kJ/mol   reaction energy -43 ± 2 kJ/mol
→ CC#C[C@H]1OC[C@@H]([O-])CC1=O: Ea = 81 ± 2 kJ/mol   reaction energy -54 ± 2 kJ/mol  ([1,6] shift of a group)
→ C=C([O-])CC(=O)C(O)C#CC: Ea = 218 ± 9 kJ/mol   reaction energy -159 ± 2 kJ/mol
→ CC#C[C@H]1OCO[C@H]2C[C@]21[O-]: Ea = 263 ± 2 kJ/mol   reaction energy 40 ± 2 kJ/mol

# CC(=O)C([O-])F
→ C=C([O-])C=O.F: Ea = 50 ± 2 kJ/mol   reaction energy 15 ± 2 kJ/mol  (loss of hydrogen fluoride)
→ C=C([O-])C(O)F: Ea = 109 ± 2 kJ/mol   reaction energy 15 ± 2 kJ/mol  ([1,4] hydrogen shift)
→ CC(=O)O[CH-]F: Ea = 206 ± 2 kJ/mol   reaction energy 164 ± 2 kJ/mol  ([1,2] shift of a group)
→ C/C([O-])=C(/O)F: Ea = 278 ± 2 kJ/mol   reaction energy 89 ± 2 kJ/mol  ([1,2] hydrogen shift)
→ COC(F)[C-]=O: Ea = 355 ± 2 kJ/mol   reaction energy 244 ± 2 kJ/mol  ([1,3] shift of a group)

# CSC([O-])C(C)=O
→ CS/C(O)=C(/C)[O-]: Ea = 201 ± 2 kJ/mol   reaction energy 28 ± 2 kJ/mol  ([1,2] hydrogen shift)
→ COC([S-])C(C)=O: Ea = 241 ± 2 kJ/mol   reaction energy -35 ± 2 kJ/mol  ([1,3] shift of a group)
→ C=C(O)C=O.C[S-]: Ea = 272 ± 2 kJ/mol   reaction energy 54 ± 2 kJ/mol